Calculated reactions, lowest barriers found (gas phase, no zero-point energy; reactants and products apart; closed-shell steps only; machine-learned potential)

C#N.CC(=O)OC(=O)CC=O

| product | barrier (kcal/mol) | reaction energy (kcal/mol) |
|---|---|---|
| CC(=O)O/C(=C/C=O)OC=N | 36.5 ± 0.8 | 10.0 ± 0.8 |
| CC(=O)O/C=N\C(=O)CC=O | 37.7 ± 0.8 | -6.7 ± 0.8 |

CC(=O)OC(C)=O.c1c[nH]cn1

| product | barrier (kcal/mol) | reaction energy (kcal/mol) |
|---|---|---|
| CC(=O)O[C@](C)(O)[C@@H]1C=NC=N1 | 43.2 ± 0.8 | 3.8 ± 0.8 |
| CC(=O)O[C@](C)(O)[C@H]1C=NC=N1 | 45.1 ± 0.8 | 4.7 ± 0.8 |
| C=C(OC(C)=O)OC1CN=CN1 | 46.8 ± 0.9 | 20.6 ± 0.8 |
| CC(=O)OC(C)(O)n1ccnc1 | 50.6 ± 0.8 | -9.8 ± 0.8 |
| CC(=O)OC(C)(O)c1cnc[nH]1 | 59.0 ± 0.9 | -13.5 ± 0.8 |

C[C@H]1C[C@@]1(C)P.NCPC#CO

| product | barrier (kcal/mol) | reaction energy (kcal/mol) |
|---|---|---|
| C[C@H]1C[C@@]1(C)P[C@H]([C]O)PCN | 38.3 ± 2.2 | -1.3 ± 0.8 |
| C[C@H]1C[C@]1(P)C[C@H]([C]O)PCN | 63.5 ± 2.2 | 4.9 ± 0.8 |
| C[C@H]1[C@H]([C@@H](O)C#[PH]CN)[C@@]1(C)P | 72.9 ± 2.2 | 19.6 ± 0.9 |

C/C(CONCF)=N\CN

| product | barrier (kcal/mol) | reaction energy (kcal/mol) |
|---|---|---|
| C=NC(=C)CONCF.N | 41.9 ± 0.7 | 16.7 ± 0.7 |
| C=NOC/C(C)=N/CN.F | 47.9 ± 0.7 | 2.6 ± 0.7 |
| C/C(CO)=N\CN.N=CF | 60.3 ± 2.1 | -31.4 ± 0.7 |